Computed activation energies (gas phase, electronic energies; relative to separate molecules; closed-shell steps only; from a machine-learned potential)

From C=CN(C)C.NCCBr
→ C=C[NH2+]C(C)N(C)C.[Br-]: barrier 1.96 ± 0.03 eV
→ CN(C)C(Br)CCCN: barrier 2.37 ± 0.03 eV
→ CN(C)CCNCCBr: barrier 3.28 ± 0.03 eV

From Br/C=C\C1C=C1.N=C=C=CC=O
→ N=C=C1C=CO[C@H]2[C@H](/C=C\Br)[C@@H]12: barrier 0.58 ± 0.04 eV
→ N=C=C1C=CO[C@H](Br)[C@@H]1C1C=C1: barrier 0.97 ± 0.04 eV
→ N=C=C=CCOC(Br)C=C1C=C1: barrier 2.08 ± 0.04 eV

From C=C(F)C(C)CS
→ C/C=C(/C)F.C=S: barrier 1.72 ± 0.02 eV
→ C/C=C(\C)F.C=S: barrier 1.73 ± 0.02 eV
→ C[C@H]1CS[C@@]1(C)F: barrier 2.32 ± 0.09 eV
→ C[C@H]1CSC[C@@H]1F: barrier 2.52 ± 0.09 eV
→ C#CC(C)CS.F: barrier 3.24 ± 0.02 eV
→ C=C=C(C)CS.F: barrier 3.29 ± 0.02 eV
→ C=C(F)CC.C=S: barrier 3.56 ± 0.02 eV

From C/C(=C/O[C@H](N)O)[C@H](C)O
→ C[C@H](O)[C@H](C)C=O.NC=O: barrier 1.22 ± 0.03 eV
→ C/C(=C/O)C(C)O.NC=O: barrier 1.49 ± 0.03 eV
→ C[C@@H](C=O)[C@H](C)O.N=CO: barrier 1.67 ± 0.03 eV
→ C[C@@H]1O[C@@]1(C)CO[C@H](N)O: barrier 3.27 ± 0.03 eV

From C=CC(F)Br.N=C(F)C1=CC1
→ N=C(F)[C@H]1C[C@@H]1C/C=C(/F)Br: barrier 0.85 ± 0.03 eV
→ N=C(F)C1(C/C=C(/F)Br)CC1: barrier 1.16 ± 0.03 eV
→ N=C(F)C1(C/C=C(\F)Br)CC1: barrier 1.21 ± 0.03 eV

From COCCBr.[SiH4]
→ CCBr.CO[SiH3]: barrier 2.86 ± 0.02 eV
→ CCOC.[SiH3]Br: barrier 2.91 ± 0.02 eV
→ C.[SiH3]OCCBr: barrier 2.91 ± 0.02 eV
→ COCC([SiH3])Br.[H][H]: barrier 3.41 ± 0.02 eV
→ COC([SiH3])CBr.[H][H]: barrier 3.60 ± 0.02 eV